Computed activation energies (gas phase, no zero-point energy; closed-shell steps only; from a machine-learned potential)

reactant: C=C[C@H]1C[C@@H]1c1ccc(N)cc1
product: C=C(/C=C\C)c1ccc(N)cc1
barrier: 67.5 ± 2.2 kcal/mol

reactant: C=C[C@H]1C[C@@H]1c1ccc(N)cc1
product: C=C[C@H]1C[C@@H]1C1=CCC(=N)C=C1
barrier: 90.1 ± 0.8 kcal/mol


reactant: CC(=O)[C@H]1C[C@@H]1/C=C\C(F)(F)F
product: C=C(/C=C\C(F)(F)F)/C=C(/C)O
barrier: 61.7 ± 0.8 kcal/mol

reactant: CC(=O)[C@H]1C[C@@H]1/C=C\C(F)(F)F
product: C=C(O)[C@H]1C[C@@H]1/C=C\C(F)(F)F
barrier: 70.3 ± 0.9 kcal/mol

reactant: CC(=O)[C@H]1C[C@@H]1/C=C\C(F)(F)F
product: C/C(O)=C1/CC1/C=C\C(F)(F)F
barrier: 71.5 ± 0.8 kcal/mol

reactant: CC(=O)[C@H]1C[C@@H]1/C=C\C(F)(F)F
product: C=C=O.FC(F)(F)/C=C\C1CC1
barrier: 89.9 ± 0.8 kcal/mol


reactant: CC/C=C/[C@H]1C[C@H]1N(C)C
product: C=C(/C=C/CC)CN(C)C
barrier: 71.4 ± 0.7 kcal/mol


reactant: C=C[C@H]1C[C@@H]1c1ccc(C(F)(F)F)cc1
product: C=C(/C=C\C)c1ccc(C(F)(F)F)cc1
barrier: 68.2 ± 2.3 kcal/mol